Computed reactions, easiest found (electronic energies, gas phase; reactants and products apart)

reaction, reaction energy, barrier (kcal/mol)
C#CC=C=O.O -> C=C=CC(=O)O | -37.8 ± 0.2 | 30.6 ± 0.3
C#CC=C=O.O -> C#CC=C(O)O | -18.1 ± 0.2 | 34.5 ± 0.3
C#CC=C=O.O -> C#CCC(=O)O | -34.0 ± 0.2 | 40.2 ± 0.3
C#CC=C=O.O -> O/C=C1C=C/1O | +21.3 ± 0.3 | 53.7 ± 0.2
C#CC=C=O.O -> C=C(O)C=C=O | -31.9 ± 0.3 | 53.7 ± 0.2
C#CC=C=O.O -> C#CC#CO.O | +27.9 ± 0.3 | 58.6 ± 0.2
CC(=O)O/C=C/N(C)C.O=CO -> CC(=O)OCC(OC=O)N(C)C | -17.4 ± 0.8 | 11.1 ± 0.8
CC(=O)O/C=C/N(C)C.O=CO -> CN(C)/C=C/OC(C)(O)OC=O | +3.5 ± 0.8 | 34.0 ± 0.8
CC(=O)O/C=C/N(C)C.O=CO -> CC(=O)OC=O.CN(C)/C=C/O | +14.8 ± 0.8 | 41.1 ± 0.8
CC(=O)O/C=C/N(C)C.O=CO -> CN(C)/C=C/OC(C)(O)C(=O)O | -1.5 ± 0.8 | 71.8 ± 0.9
Br.CN(C)/C=C/Oc1ccccc1 -> CN(C)CC(Br)Oc1ccccc1 | -19.2 ± 0.9 | 24.4 ± 0.9
Br.CN(C)/C=C/Oc1ccccc1 -> CN(C)/C=C/OC1=CC=CCC1Br | +10.5 ± 0.9 | 39.4 ± 0.9
O=C=CCCO.P -> O=CC(P)CCO | -24.9 ± 0.5 | 40.8 ± 0.5
O=C=CCCO.P -> O=C(P)CCCO | -26.6 ± 0.5 | 45.1 ± 0.5
O=C=CCCO.P -> OCC/C=C/OP | -17.7 ± 0.5 | 58.5 ± 0.5
CC(=O)C=C=O -> CC1=CC(=O)O1 | +13.8 ± 0.2 | 17.2 ± 0.2
CC(=O)C=C=O -> CC(O)=C=C=O | +18.1 ± 0.2 | 51.3 ± 0.3
CC(=O)C=C=O -> C=C(O)C=C=O | +14.9 ± 0.2 | 66.9 ± 0.3
CC(=O)C=C=O -> O=C/C=C1\CO1 | +37.9 ± 0.2 | 67.3 ± 0.2
CC(=O)C=C=O -> C#CO.C=C=O | +66.2 ± 0.2 | 78.9 ± 0.3
CC(=O)C=C=O -> O=C1CC(=O)C1 | +9.3 ± 0.2 | 87.5 ± 0.3
CO[C@@](N)(F)C[C@@H](F)Br -> COC(=N)CC(F)Br.F | +9.8 ± 0.6 | 37.7 ± 0.6
CO[C@@](N)(F)C[C@@H](F)Br -> CO/C(N)=C\C(F)Br.F | +20.5 ± 0.6 | 47.5 ± 0.7
CO[C@@](N)(F)C[C@@H](F)Br -> CO.N=C(F)CC(F)Br | +18.3 ± 0.6 | 61.1 ± 0.6
CO[C@@](N)(F)C[C@@H](F)Br -> COC(N)(F)/C=C/Br.F | +14.6 ± 0.6 | 67.9 ± 0.6
CO[C@@](N)(F)C[C@@H](F)Br -> CO/C(F)=C\C(F)Br.N | +28.1 ± 0.6 | 70.4 ± 0.6
CO[C@@](N)(F)C[C@@H](F)Br -> CF.NC(=O)CC(F)Br | -0.5 ± 0.6 | 74.8 ± 0.7